Calculated reactions, lowest barriers found (gas phase, no zero-point energy; reactants and products apart; from a machine-learned potential)

From CO.S=C=NCc1ccco1

| product | barrier (eV) | reaction energy (eV) | kind |
|---|---|---|---|
| CO/C(S)=N\Cc1ccco1 | 1.64 ± 0.03 | -0.11 ± 0.03 | addition |
| COC1(CN=C=S)CC=CO1 | 2.45 ± 0.03 | -0.35 ± 0.03 | addition |
| COC1CC=C(CN=C=S)O1 | 2.50 ± 0.03 | -0.35 ± 0.03 | addition |
| CO[C@@H]1C=C[C@@H](CN=C=S)O1 | 2.62 ± 0.03 | -0.28 ± 0.03 | addition |
| OCC1C=C(CN=C=S)OC1 | 4.82 ± 0.04 | -0.40 ± 0.03 | addition |

From F.FCN=C=S

| product | barrier (eV) | reaction energy (eV) | kind |
|---|---|---|---|
| FCNC(F)=S | 1.63 ± 0.02 | -0.42 ± 0.02 | addition |
| C=NC(F)=S.F | 1.70 ± 0.02 | 0.62 ± 0.02 |  |
| FC/N=C(\F)S | 1.76 ± 0.02 | 0.13 ± 0.02 | addition |

From Fc1ccc(CN=C=S)cc1.[SiH4]

| product | barrier (eV) | reaction energy (eV) | kind |
|---|---|---|---|
| Fc1ccc(CN([SiH3])C=S)cc1 | 1.54 ± 0.04 | -1.39 ± 0.04 | addition |
| Fc1ccc(C/N=C/S[SiH3])cc1 | 1.79 ± 0.04 | -1.10 ± 0.04 | addition |
| F[C@H]1C=C[C@@]([SiH3])(CN=C=S)C=C1 | 2.10 ± 0.04 | 0.20 ± 0.04 | addition |
| FC1=CC([SiH3])C(CN=C=S)=CC1 | 2.17 ± 0.04 | 0.10 ± 0.04 | addition |
| F[C@]1([SiH3])C=C[C@H](CN=C=S)C=C1 | 2.22 ± 0.04 | 0.36 ± 0.04 | addition |

From C=C(C)CN=C=S.C=C/C=C\OC

| product | barrier (eV) | reaction energy (eV) | kind |
|---|---|---|---|
| C=C(C)CN1C(=S)CC=CC1OC | 1.32 ± 0.04 | -1.33 ± 0.04 | [4+2] cycloaddition |
| CO/C=C\C(C)C/C(C)=C/N=C=S | 1.43 ± 0.04 | -1.17 ± 0.04 | addition |
| C=C(C)CN1CC=CC(OC)C1=S | 1.45 ± 0.04 | -1.16 ± 0.04 | [4+2] cycloaddition |
| C=C=CC(OC)S/C=N/CC(=C)C | 2.35 ± 0.04 | 0.68 ± 0.04 | addition |

From CN=C=S.c1c[nH]cn1

| product | barrier (eV) | reaction energy (eV) | kind |
|---|---|---|---|
| CNC(=S)C1C=NC=N1 | 1.90 ± 0.03 | -0.13 ± 0.03 | addition |
| C=NC(=S)C1CN=CN1 | 1.99 ± 0.03 | 0.55 ± 0.03 | addition |
| C=NC(=S)C1NC=CN1 | 2.01 ± 0.03 | 1.23 ± 0.03 | addition |
| CNC(=S)n1ccnc1 | 2.04 ± 0.03 | -0.59 ± 0.03 | addition |
| C/N=C(/S)n1ccnc1 | 2.17 ± 0.03 | 0.07 ± 0.03 | addition |

From C=C(C)/C(N)=N\CN=C=CS

| product | barrier (eV) | reaction energy (eV) | kind |
|---|---|---|---|
| CC1C/C(=C\S)N=CN=C1N | 2.36 ± 0.03 | -1.53 ± 0.03 |  |